Loss of carbon monoxide, calculated reaction energy and barrier (electronic energies, gas phase; products apart; closed-shell steps only)

reaction energy, barrier in kJ/mol
CC1=CCCC1(O)C=O | CC1=C(O)CCC1.[C-]#[O+] | 8 ± 2 | 217 ± 2
N=CC(=O)C(=O)Br | N=CC(=O)Br.[C-]#[O+] | -15 ± 2 | 99 ± 2
CC/C(C=O)=N/C#N | CC/C=N/C#N.[C-]#[O+] | -5 ± 2 | 253 ± 2
CO[C@](C)(C(=O)Cl)[C@H](Cl)CN | CO[C@](C)(Cl)[C@H](Cl)CN.[C-]#[O+] | 26 ± 3 | 210 ± 3
CO/N=C(/C=O)CN | CON[C]CN.[C-]#[O+] | 189 ± 2 | 293 ± 3
CCCC(F)OC=O | CCCC(O)F.[C-]#[O+] | 33 ± 2 | 284 ± 2